Lowest calculated barriers found (gas phase, no zero-point energy; reactants and products apart; closed-shell steps only)

Start: C=C(CS)NN.CC(N)P(C)C

| product | barrier (kcal/mol) | reaction energy (kcal/mol) |
|---|---|---|
| C[C@@H](N[C@@](C)(CS)NN)P(C)C | 44.6 ± 0.8 | -18.0 ± 0.8 |

Start: CCC#C/C(C)=C(/C)C(=N)F

| product | barrier (kcal/mol) | reaction energy (kcal/mol) |
|---|---|---|
| CCC1=C=C(C)C(C)=C(F)N1 | 26.6 ± 0.8 | 6.3 ± 0.8 |
| CCC#C/C(C)=C(/C)C#N.F | 47.3 ± 0.8 | 1.0 ± 0.8 |

Start: C(#CC1CC1)ON1CC1

| product | barrier (kcal/mol) | reaction energy (kcal/mol) |
|---|---|---|
| C1=NC1.O=C=CC1CC1 | 13.3 ± 0.6 | -37.7 ± 0.6 |
| O=C=C(C1CC1)N1CC1 | 15.5 ± 2.1 | -59.7 ± 0.6 |
| C=NCC(=C=O)C1CC1 | 30.4 ± 0.6 | -78.5 ± 0.6 |